Calculated reactions (gas phase, electronic energies; closed-shell steps only; ±1.4 kJ/mol)

C[C@:4]12C(=[CH2:1])[C@H]1C[C@H:2]2[CH3:3] → C[C:4]1=C([CH3:1])C1C[CH:2]=[CH2:3] (rearrangement): broken C2–C4, C3–H5; formed C1–H5; activation energy 238 kJ/mol

C=[C:1]1[C@]2(C)[C@H](C)[CH2:3][C@@H:2]21 → C=[CH:1][C@]1(C)[C@H](C)[CH:3]=[CH:2]1 (rearrangement): broken C1–C2, C3–H4; formed C1–H4; activation energy 288 kJ/mol